Easiest reactions found, calculated (gas phase, no zero-point energy; reactants and products apart; closed-shell steps only; from a machine-learned potential)

reaction, barrier, reaction energy (kcal/mol)
CC(=O)OCBr.CCO>>CCOC(C)(O)OCBr,38.9 ± 0.6,-1.6 ± 0.6
CC(=O)OCBr.CCO>>CC(=O)C(C)O.OCBr,69.9 ± 0.7,4.9 ± 0.6
CC(=O)OCBr.CCO>>C.CCOC(=O)OCBr,82.4 ± 0.6,-7.6 ± 0.6
COCCC(=O)OCCN>>C=CN.COCCC(=O)O,56.7 ± 0.7,11.5 ± 0.7
COCCC(=O)OCCN>>C=COC(=O)CCOC.N,73.5 ± 0.7,16.1 ± 0.7
COCCC(=O)OCCN>>COCC=C=O.NCCO,81.6 ± 0.7,40.1 ± 0.7
COCCC(=O)OCCN>>C=COC.CCN.O=C=O,88.2 ± 0.7,7.5 ± 0.7
COCCC(=O)OCCN>>C.NCCOC(=O)CC=O,90.7 ± 2.1,1.8 ± 0.7
COCCC(=O)OCCN>>NCCOC1(O)CCOC1,92.6 ± 0.7,10.3 ± 0.7
COCCC(=O)OCCN>>C=N.COCCC(=O)OC,112.6 ± 0.7,24.6 ± 0.7
COCCC(=O)OCCN>>COCCC(=O)OC(C)N,119.5 ± 0.7,-8.9 ± 0.7
N#C/C(=C\Br)NC1NCN1>>C1=NCN1.N#C/C(N)=C\Br,44.0 ± 0.7,16.8 ± 0.7
N#C/C(=C\Br)NC1NCN1>>C=N.N#C/C(=C\Br)NC=N,46.4 ± 0.8,0.8 ± 0.7
N#C/C(=C\Br)NC1NCN1>>N#CC(=C\Br)/N=C/NCN,47.3 ± 0.7,-26.0 ± 0.7
N#C/C(=C\Br)NC1NCN1>>N#C/C(CBr)=N\C1NCN1,65.5 ± 0.7,0.1 ± 0.7
N#C/C(=C\Br)NC1NCN1>>N=C1/C(=C\Br)NC2NCN12,68.3 ± 0.7,-5.5 ± 0.7
NC(=O)c1ccc(S)o1>>N=C(O)c1ccc(S)o1,47.9 ± 0.6,11.6 ± 0.6
NC(=O)c1ccc(S)o1>>NC(=O)/C(O)=C/C=C=S,56.8 ± 0.7,17.6 ± 0.7
NC(=O)c1ccc(S)o1>>NC(=O)C=C=CC(=O)S,80.7 ± 0.6,20.7 ± 0.6
NC(=O)c1ccc(S)o1>>N=C=O.Sc1ccco1,94.7 ± 0.6,18.3 ± 0.6